Computed reactions, easiest found (electronic energies, gas phase; products apart; closed-shell steps only; machine-learned potential)

From Cl/C(=C\c1ccc(Cl)cc1)C1CC1
- C=C(C)/C(Cl)=C/c1ccc(Cl)cc1: activation energy 302 ± 9 kJ/mol, ΔE -43 ± 4 kJ/mol

* * *

From NC/C=C/CCP
- [NH3+]C/[C-]=C/CCP: activation energy 298 ± 2 kJ/mol, ΔE 294 ± 2 kJ/mol
- NCCC1CCP1: activation energy 314 ± 2 kJ/mol, ΔE -19 ± 2 kJ/mol
- NCC1CCCP1: activation energy 327 ± 2 kJ/mol, ΔE -88 ± 2 kJ/mol
- PCCCC1CN1: activation energy 329 ± 2 kJ/mol, ΔE 44 ± 2 kJ/mol

* * *

From C=C(CC#N)C1CC1
- C=CCC(=C)CC#N: activation energy 265 ± 9 kJ/mol, ΔE -20 ± 2 kJ/mol
- C1=NCC(C2CC2)=C1: activation energy 331 ± 9 kJ/mol, ΔE -2 ± 2 kJ/mol
- C=C(C1CC1)C1C=N1: activation energy 332 ± 9 kJ/mol, ΔE 181 ± 2 kJ/mol
- C=C=C1CC1.C=C=N: activation energy 388 ± 2 kJ/mol, ΔE 300 ± 2 kJ/mol
- C=C1CC(=N)[C@@H]2C[C@H]12: activation energy 407 ± 3 kJ/mol, ΔE -8 ± 2 kJ/mol

* * *

From CC1=C=C[NH+]=C[BH2-]O1
- CC1=C=CNCBO1: activation energy 11 ± 2 kJ/mol, ΔE -111 ± 2 kJ/mol
- C#CC1(C)[NH+]=C[BH2-]O1: activation energy 109 ± 2 kJ/mol, ΔE -30 ± 2 kJ/mol
- CC1=[O+][BH2-]C=NC=C1: activation energy 277 ± 2 kJ/mol, ΔE -131 ± 2 kJ/mol

* * *

From C(=C\C1CC1)/Oc1ccccc1
- C=C/C=C\COc1ccccc1: activation energy 249 ± 2 kJ/mol, ΔE -30 ± 2 kJ/mol
- C=C(C)/C=C/Oc1ccccc1: activation energy 297 ± 9 kJ/mol, ΔE -53 ± 2 kJ/mol
- O=CC(c1ccccc1)C1CC1: activation energy 313 ± 3 kJ/mol, ΔE -67 ± 2 kJ/mol
- C1=C[C@]23C=C[C@H]1[C@@H](C1CC1)[C@@H]2O3: activation energy 359 ± 2 kJ/mol, ΔE 321 ± 2 kJ/mol

* * *

From CSC(N)(C(C)=N)N(C)C
- CNC.CSC(=N)C(C)=N: activation energy 214 ± 3 kJ/mol, ΔE 48 ± 3 kJ/mol
- C=C(N)C(N)(SC)N(C)C: activation energy 290 ± 3 kJ/mol, ΔE 26 ± 3 kJ/mol

* * *

From OCC/C=C/C1CC1
- C=CCC1CC1.C=O: activation energy 196 ± 1 kJ/mol, ΔE 90 ± 1 kJ/mol
- C=C/C=C\CCCO: activation energy 262 ± 8 kJ/mol, ΔE -33 ± 1 kJ/mol
- C=CC/C=C/CCO: activation energy 264 ± 9 kJ/mol, ΔE -17 ± 1 kJ/mol
- C=C/C=C/C1CC1.O: activation energy 290 ± 1 kJ/mol, ΔE 31 ± 1 kJ/mol
- C=C(C)/C=C/CCO: activation energy 304 ± 9 kJ/mol, ΔE -48 ± 1 kJ/mol
- C1CC(CC2CC2)O1: activation energy 305 ± 1 kJ/mol, ΔE 38 ± 1 kJ/mol
- C/C=C/C1CC1.C=O: activation energy 387 ± 1 kJ/mol, ΔE 77 ± 1 kJ/mol

* * *

From N#Cc1ccc(/C=C/C2CC2)cc1
- C=C(C)/C=C/c1ccc(C#N)cc1: activation energy 298 ± 9 kJ/mol, ΔE -54 ± 4 kJ/mol

* * *

From CNC1(C(C)=O)CN1
- C=[NH+]/C(NC)=C(/C)[O-]: activation energy 177 ± 9 kJ/mol, ΔE 34 ± 2 kJ/mol
- C/N=C(/CN)C(C)=O: activation energy 216 ± 9 kJ/mol, ΔE -34 ± 2 kJ/mol
- C=N/C(NC)=C(/C)O: activation energy 225 ± 2 kJ/mol, ΔE -6 ± 2 kJ/mol
- C/N=C(\CN)C(C)=O: activation energy 247 ± 2 kJ/mol, ΔE -47 ± 2 kJ/mol
- CN[C@@]12CN1[C@]2(C)O: activation energy 248 ± 2 kJ/mol, ΔE 114 ± 2 kJ/mol

* * *

From CCO[C@@H](N)C[C@@](C)(O)CC
- C=C(CC)CC(N)OCC.O: activation energy 298 ± 3 kJ/mol, ΔE 80 ± 3 kJ/mol
- CC=O.CCC(C)(O)CC=N.[H][H]: activation energy 310 ± 3 kJ/mol, ΔE 182 ± 3 kJ/mol
- CCO/C=C/C(C)(O)CC.N: activation energy 311 ± 3 kJ/mol, ΔE 87 ± 3 kJ/mol
- CCC(C)(O)CC=O.CCN: activation energy 326 ± 3 kJ/mol, ΔE 54 ± 3 kJ/mol
- C.CCOC(N)CC(=O)CC: activation energy 377 ± 3 kJ/mol, ΔE 43 ± 3 kJ/mol
- CCC(C)=O.CCOC(C)N: activation energy 380 ± 3 kJ/mol, ΔE 47 ± 3 kJ/mol

* * *

From N/C=C/C=C/c1ccc(F)cc1
- N[C]/C=C\Cc1ccc(F)cc1: activation energy 234 ± 4 kJ/mol, ΔE 155 ± 4 kJ/mol

* * *

From C#CC(=C=C)OC(C)CC
- C#CC(=O)C=C.C/C=C/C: activation energy 186 ± 2 kJ/mol, ΔE -32 ± 2 kJ/mol
- C=C=C=C=C.CCC(C)=O: activation energy 216 ± 2 kJ/mol, ΔE 11 ± 2 kJ/mol